Lowest calculated barriers found (gas phase, no zero-point energy; products apart; closed-shell steps only)

Reactions of C=CC(C)(C)/C(C)=N/C

| product | barrier (kcal/mol) | reaction energy (kcal/mol) |
|---|---|---|
| C=N[C@@]1(C)[C@@H](C)C1(C)C | 55.0 ± 0.6 | 7.1 ± 0.6 |
| C/N=C1\CC(C)C1(C)C | 67.1 ± 2.1 | -1.0 ± 0.6 |

Reactions of COS(=O)(=O)OCCC(=O)O

| product | barrier (kcal/mol) | reaction energy (kcal/mol) |
|---|---|---|
| C=CC(=O)O.COS(=O)(=O)O | 42.9 ± 0.8 | 15.9 ± 0.8 |
| CCOS(=O)(=O)OC.O=C=O | 77.6 ± 0.8 | -6.0 ± 0.8 |
| COS(=O)(=O)OCC=C(O)O | 78.0 ± 0.8 | 23.4 ± 0.8 |
| COS1(=O)(O)OCCC(=O)O1 | 78.0 ± 0.8 | 60.3 ± 0.8 |
| COS(=O)(=O)OCC=C=O.O | 82.1 ± 0.8 | 39.1 ± 0.8 |
| CC(COS(=O)(=O)O)C(=O)O | 88.5 ± 0.8 | -13.3 ± 0.8 |

Reactions of CCO[C@@]1(C[C@@H](C)O)CO1

| product | barrier (kcal/mol) | reaction energy (kcal/mol) |
|---|---|---|
| CCO[C@@H](C=O)C[C@@H](C)O | 44.8 ± 0.4 | -14.4 ± 0.4 |
| CCO[C@H](C=O)C[C@@H](C)O | 56.5 ± 0.4 | -15.3 ± 0.4 |
| CCOCC(=O)CC(C)O | 60.7 ± 0.4 | -20.4 ± 0.4 |
| C=CCC1(OCC)CO1.O | 73.3 ± 0.4 | 15.3 ± 0.4 |
| CC(O)/C=C1/CO1.CCO | 78.1 ± 0.4 | 30.4 ± 0.4 |
| CC=O.CCOC1(C)CO1 | 91.4 ± 0.4 | 12.8 ± 0.4 |

Reactions of C/C=C\N(O)S

| product | barrier (kcal/mol) | reaction energy (kcal/mol) |
|---|---|---|
| C/C=C\N=S.O | 39.1 ± 0.4 | -17.3 ± 2.0 |

Reactions of C=C[SiH2]C(CC)N[SiH3]

| product | barrier (kcal/mol) | reaction energy (kcal/mol) |
|---|---|---|
| CC[C@@H]1N[SiH2][C@@H](C)[SiH2]1 | 55.0 ± 0.6 | -27.1 ± 0.6 |
| CC/C=N\[SiH3].CC=[SiH2] | 58.6 ± 0.6 | 45.5 ± 0.6 |
| CCC(N[SiH3])[SiH]1CC1 | 71.7 ± 2.1 | 8.3 ± 0.6 |
| C=C[SiH2]/C=N/[SiH3].CC | 101.5 ± 0.6 | 23.9 ± 0.6 |

Reactions of C=C(C)CC[SiH3]

| product | barrier (kcal/mol) | reaction energy (kcal/mol) |
|---|---|---|
| CC1CC[SiH2]C1 | 56.5 ± 0.4 | -22.1 ± 0.4 |
| C=C(C)C.C=[SiH2] | 62.8 ± 0.4 | 40.2 ± 0.4 |
| CC1(C)CC[SiH2]1 | 68.1 ± 0.4 | -3.6 ± 0.4 |
| CC1=C[SiH2]CC1.[H][H] | 77.8 ± 0.4 | 8.6 ± 0.4 |
| CC/C(C)=C\[SiH3] | 83.1 ± 0.4 | -1.7 ± 0.4 |
| C=CC.C=C[SiH3] | 110.4 ± 0.4 | 26.3 ± 0.4 |

Reactions of CS/C=C(/N)O

| product | barrier (kcal/mol) | reaction energy (kcal/mol) |
|---|---|---|
| CSC=C=O.N | 45.1 ± 0.4 | 20.1 ± 0.4 |
| C.NC(=O)C=S | 56.7 ± 0.4 | 2.4 ± 0.4 |
| CSCC(=N)O | 63.5 ± 0.4 | -6.2 ± 0.4 |
| CS/C=C(/[NH-])[OH2+] | 66.5 ± 0.4 | 57.4 ± 0.4 |

Reactions of Nc1[nH]o[nH][nH]c1O

| product | barrier (kcal/mol) | reaction energy (kcal/mol) |
|---|---|---|
| N=C(N)C(=N)O.N=O | 10.5 ± 0.6 | -32.6 ± 2.1 |
| N=C(N)/C(O)=[NH+]\N[O-] | 13.4 ± 0.6 | 3.2 ± 0.6 |
| N=[NH+]/C(O)=C(/N)N[O-] | 23.7 ± 2.1 | -14.4 ± 0.6 |

Reactions of NC#CC(=O)CONS

| product | barrier (kcal/mol) | reaction energy (kcal/mol) |
|---|---|---|
| NC#CC1(O)CONS1 | 35.2 ± 0.6 | -2.2 ± 0.6 |
| N=S.NC#CC(=O)CO | 41.4 ± 0.7 | -4.9 ± 2.1 |
| N=C=C=C(O)CONS | 47.7 ± 0.6 | 9.4 ± 0.6 |
| NC#C/C(O)=C/ONS | 54.5 ± 0.6 | 9.4 ± 0.6 |

Reactions of N=COC1=COC1Cl

| product | barrier (kcal/mol) | reaction energy (kcal/mol) |
|---|---|---|
| N=CO/C(C=O)=C\Cl | 25.6 ± 0.6 | -26.8 ± 0.6 |
| C#N.O=C1COC1Cl | 36.2 ± 0.6 | -8.1 ± 0.6 |
| O=CNC1=COC1Cl | 53.9 ± 0.6 | -19.4 ± 0.6 |
| C#COC=N.O=CCl | 76.7 ± 0.6 | 16.2 ± 0.6 |

Reactions of C/C(=C\[SiH3])N=O

| product | barrier (kcal/mol) | reaction energy (kcal/mol) |
|---|---|---|
| CC1=NOC1[SiH3] | 37.4 ± 2.0 | -0.5 ± 2.0 |
| C/C(C=[SiH2])=N\O | 71.9 ± 2.0 | 0.8 ± 2.0 |

Reactions of CC(C)OC(=O)OO

| product | barrier (kcal/mol) | reaction energy (kcal/mol) |
|---|---|---|
| C=CC.O=C(O)OO | 47.2 ± 0.3 | 20.2 ± 0.3 |